[1,5] hydrogen shift, calculated reaction energy (electronic energies, gas phase; closed-shell steps only)

reaction energy in kcal/mol
C/C=N/C(C)=C\N → CC/N=C(/C)C=N: 2.0 ± 0.5
CC=C=CC=C=N → C/C=C/C=C\C#N: -41.6 ± 0.5
FC1C=CN=C1 → FC1=CN=CC1: -4.2 ± 0.4
C=C/C(Br)=C\C=O → C/C=C(/Br)C=C=O: -1.1 ± 0.5
CC/C(C)=C(\O)C#N → C=C(CC)C(O)=C=N: 32.1 ± 0.6
C/C=C1/CCSCC1=N → C=CC1=C(N)CSCC1: 0.8 ± 0.6
C/C=C1/CC(S)N1 → CCC1=[NH+]C([S-])C1: 17.0 ± 0.5
C=C1C(O)=C(CF)C1C → CC1=C(O)C(CF)=C1C: 31.8 ± 0.6
C/C=C(/O)C(=O)C(C)C → C=C/C(O)=C(\O)C(C)C: 13.0 ± 0.4
CC(=O)CC(=O)/C=C(\C)[O-] → C=C([O-])CC(=O)CC(C)=O: 17.5 ± 0.4
OC1=CCC=C1 → OC1=CC=CC1: 0.7 ± 0.2
CC1(Cl)C=C/C1=C\N → CC1(Cl)CC=C1C=N: -4.6 ± 0.6
C/N=C1/CC(SCN)C1=S → C=NC1=C(S)C(SCN)C1: 2.6 ± 0.7
C/C(PO)=C1\N=CCN1O → C=C(PO)C1=NCCN1O: -4.7 ± 0.7
C=C(F)C(F)=C=CSC → CSC#C/C(F)=C(\C)F: -0.3 ± 0.6
C=CC1=C(C)CC1=C → C=CC1=C(C)C=C1C: 31.2 ± 0.3
CCC1=C(C)CC=N1 → C=C1CCN=C1CC: 1.3 ± 0.6
C=C(SC(C)NC)C(F)=C=O → C=C(S/C(C)=[NH+]/C)/C(F)=C/[O-]: 12.1 ± 0.8
C/C(O)=N/C(=O)CC=O → CC(=O)/N=C(\O)CC=O: 0.8 ± 0.6
C=NOC(=C)/C(F)=N/CC → C=NO/C(C)=C(F)\N=C\C: 2.9 ± 0.7
C=C=C(C(=C)F)C(C)=O → C#C/C(C(=C)F)=C(/C)O: 7.0 ± 0.6
O=C1CCC2C(O)=C12 → O=C1C2=C(O)CCC12: -0.3 ± 0.3
C=C/C(=C\P)CN[SiH3] → C/C=C(\C=P)CN[SiH3]: -3.3 ± 0.6
C/C=N/C(=C\C)NPC → C=C/C(=N\CC)NPC: -2.0 ± 0.6